Calculated reactions, lowest barriers found (gas phase, no zero-point energy; products apart)

C=CC(O/C=C\Cl)[Si](C)(C)C

| product | reaction energy (kJ/mol) | barrier (kJ/mol) | kind |
|---|---|---|---|
| C[Si](C)(C)/C=C/CC(Cl)C=O | -82 ± 3 | 117 ± 3 | [3,3] sigmatropic shift |
| C/C=C/[Si](C)(C)C.O=C=CCl | 40 ± 3 | 194 ± 3 |  |
| C=C=C[Si](C)(C)C.O=CCCl | 53 ± 3 | 224 ± 3 |  |
| C=C=C[Si](C)(C)C.O/C=C\Cl | 70 ± 3 | 301 ± 3 |  |

C=CC(O/C=C/CCO)B(O)O

| product | reaction energy (kJ/mol) | barrier (kJ/mol) | kind |
|---|---|---|---|
| O=CC(C/C=C\B(O)O)CCO | -82 ± 4 | 114 ± 4 | [3,3] sigmatropic shift |
| O=CC(C/C=C/B(O)O)CCO | -76 ± 4 | 136 ± 4 | [3,3] sigmatropic shift |
| C/C=C/B(O)O.O=C=CCCO | 14 ± 4 | 203 ± 4 |  |
| C=CCOC(C=C)B(O)O.C=O | 93 ± 4 | 234 ± 4 | loss of formaldehyde |
| OCCC1CC=C(B(O)O)OC1 | -117 ± 4 | 256 ± 4 |  |
| C=C[C@H](OC[C@H]1CCO1)B(O)O | 42 ± 4 | 345 ± 4 |  |
| C=CC(O/C=C/C)B(O)O.C=O | 92 ± 4 | 386 ± 4 | loss of formaldehyde |

C=CC(O/C=C/C(C)=O)C1CC1

| product | reaction energy (kJ/mol) | barrier (kJ/mol) | kind |
|---|---|---|---|
| CC(=O)C(C=O)C/C=C/C1CC1 | -52 ± 2 | 139 ± 2 | [3,3] sigmatropic shift |
| C=C=CC1CC1.CC(=O)/C=C/O | 109 ± 2 | 332 ± 2 |  |

C=CC/C=C/OC(C=C)CN

| product | reaction energy (kJ/mol) | barrier (kJ/mol) | kind |
|---|---|---|---|
| C=CCC(C=O)C/C=C/CN | -63 ± 3 | 145 ± 3 | [3,3] sigmatropic shift |
| C=CCC(C=O)C/C=C\CN | -56 ± 3 | 162 ± 3 | [3,3] sigmatropic shift |
| C=C/C=C/N.C=CCCC=O | -4 ± 3 | 198 ± 3 |  |
| C=CCC[C@H]1NC[C@@H](C=C)O1 | -63 ± 3 | 253 ± 3 |  |
| C=CC/C=C/O/C(=C/C)CN | -10 ± 3 | 281 ± 3 |  |
| C=C/C=C/N.C=CC/C=C/O | 32 ± 3 | 290 ± 3 |  |
| C=C[C@H](CN)O[C@@H]1C[C@H]1C=C | 33 ± 3 | 298 ± 9 |  |
| C#CCC=C.C=CC(O)CN | 118 ± 3 | 358 ± 3 |  |

C=CC(O/C=C\S)C(F)F

| product | reaction energy (kJ/mol) | barrier (kJ/mol) | kind |
|---|---|---|---|
| O=CC(S)C/C=C/C(F)F | -74 ± 3 | 127 ± 3 | [3,3] sigmatropic shift |
| FC(F)[C@H]1CC[C@H](C=S)O1 | -87 ± 3 | 167 ± 3 |  |

C=CC(O/C=C/C(=O)O)c1ccco1

| product | reaction energy (kJ/mol) | barrier (kJ/mol) | kind |
|---|---|---|---|
| O=CC(C/C=C/c1ccco1)C(=O)O | -69 ± 2 | 127 ± 2 | [3,3] sigmatropic shift |
| C=CC(=O)O.C=CC(=O)c1ccco1 | 12 ± 2 | 252 ± 2 |  |